Calculated reactions, lowest barriers found (electronic energies, gas phase; reactants and products apart; closed-shell steps only)

C=C1O[C]C(C)=C1P

| product | barrier (eV) | reaction energy (eV) |
|---|---|---|
| CC1=[C-][O+]=C(C)C1=P | 2.35 ± 0.09 | +0.43 ± 0.09 |
| C#C/C(P)=C(/C)[C]O | 3.86 ± 0.03 | +1.52 ± 0.02 |
| C=C1[C]OC(C)=C1P | 4.05 ± 0.02 | -0.02 ± 0.02 |

C=C1[C@@H]2[C@@H](F)N(S)CCN12

| product | barrier (eV) | reaction energy (eV) |
|---|---|---|
| F[C@@H]1[C@H]2CC2=NCCN1S | 1.86 ± 0.09 | -0.05 ± 0.03 |
| C=CN(S)[C@H](F)[C@@H]1N=C1C | 2.34 ± 0.03 | +0.16 ± 0.03 |
| C=C[C@H]1N=CCN(S)[C@@H]1F | 2.55 ± 0.03 | -1.06 ± 0.03 |
| C=CC1=NCCN(S)C1F | 2.81 ± 0.03 | -1.15 ± 0.03 |
| C#C[C@H]1NCCN(S)[C@@H]1F | 3.64 ± 0.03 | -0.24 ± 0.03 |

FC(Cl)C1=NC1

| product | barrier (eV) | reaction energy (eV) |
|---|---|---|
| [CH2-][N+]#CC(F)Cl | 2.06 ± 0.02 | +0.38 ± 0.02 |
| FC1N=C1CCl | 2.38 ± 0.02 | -0.32 ± 0.02 |
| N#CCC(F)Cl | 2.39 ± 0.09 | -1.94 ± 0.02 |
| F[C@@H]1N2C[C@]12Cl | 2.62 ± 0.02 | +0.18 ± 0.02 |
| Cl.F/C=C1C=N\1 | 3.02 ± 0.09 | +1.27 ± 0.02 |
| Cl.F/C=C1C=N/1 | 3.02 ± 0.09 | +1.27 ± 0.02 |
| F[C@@]12CN1[C@@H]2Cl | 3.09 ± 0.02 | +0.29 ± 0.02 |
| CN=C=C(F)Cl | 3.65 ± 0.02 | +0.02 ± 0.02 |

CC1(O)CCNCC1

| product | barrier (eV) | reaction energy (eV) |
|---|---|---|
| C=C1CCNCC1.O | 2.94 ± 0.02 | +0.69 ± 0.02 |
| CC1=CCNCC1.O | 3.14 ± 0.03 | +0.65 ± 0.02 |
| CC1(O)[CH-]C[NH2+]CC1 | 3.15 ± 0.03 | +2.81 ± 0.02 |
| CCNCCC(C)=O | 3.80 ± 0.02 | +0.28 ± 0.02 |
| C.O=C1CCNCC1 | 3.85 ± 0.02 | +0.41 ± 0.02 |
| [CH2-][NH+]1CCC(C)(O)C1 | 3.96 ± 0.09 | +3.05 ± 0.02 |
| CC1(CO)CCNC1 | 4.56 ± 0.02 | +0.28 ± 0.02 |
| C=NCCC(C)(C)O | 4.79 ± 0.03 | +0.60 ± 0.02 |
| C[C@@H]1NCC[C@]1(C)O | 5.22 ± 0.03 | +0.06 ± 0.02 |

CO/C(=C\S)CN

| product | barrier (eV) | reaction energy (eV) |
|---|---|---|
| CS/C=C(\O)CN | 2.29 ± 0.09 | -0.68 ± 0.02 |
| C[SH+]/C=C(\[O-])CN | 2.32 ± 0.09 | +0.64 ± 0.02 |
| C=C(C=S)OC.N | 2.40 ± 0.02 | +0.45 ± 0.02 |
| CC(O)(C=S)CN | 2.92 ± 0.02 | -0.66 ± 0.02 |
| COC(C=S)CN | 3.25 ± 0.02 | +0.12 ± 0.02 |

C/C(N)=C/O.CC(P)(Cl)CN

| product | barrier (eV) | reaction energy (eV) |
|---|---|---|
| C[C@@](P)(Cl)CN[C@](C)(N)CO | 2.33 ± 0.03 | -0.71 ± 0.03 |
| C[C@@H](N)[C@H](O)[C@@H](N)[C@@](C)(P)Cl | 3.86 ± 0.03 | -0.77 ± 0.03 |

FCNS.NNC(N)C=O

| product | barrier (eV) | reaction energy (eV) |
|---|---|---|
| NN[C@@H](N)[C@H](O)N(S)CF | 1.72 ± 0.03 | -0.65 ± 0.03 |
| NN[C@@H](N)[C@@H](O)[C@H](F)NS | 3.73 ± 0.03 | -0.91 ± 0.03 |

COC(Cl)C#N.O=C(O)OCO

| product | barrier (eV) | reaction energy (eV) |
|---|---|---|
| COC(Cl)=C=NC(O)(O)OCO | 2.61 ± 0.04 | +1.63 ± 0.04 |